Isomers, calculated energies in kcal/mol (electronic energies, gas phase; best shapes found; machine-learned potential, ±0.6 kcal/mol)

C=C(C(N)=C=N)C1CO1 < C=C=CCOC(N)=C=N < C=C=CCONC#CN
0, 16, 60

CC[C@]1(OC)OCC[C@H]1O < CCC(=O)C(O)CCOC < C=C[C@@H](O)[C@@](O)(CC)OC < CCOC(C=O)(CC)OC < C/C=C(\OC)C(O)CCO
0, 2, 12, 15, 18

CC1=CB(OCS)C(F)CC1 < C/C=C1/SCOB1C(F)CC < CC#CB(OCS)C(F)CC < CC=C=[B-](OC=[SH+])C(F)CC
0, 4, 26, 75

FC#CC=C=S < FC#CC#CS < FC1=C=C=CS1
0, 10, 24

CC1(F)CC(=S)C=C1F < C=C1CC(=S)CC1(F)F < F[C@]12CC(=S)C[C@@]1(F)C2 < F[C@]12CC(S)=C[C@@]1(F)C2 < C=C(S)CC1(F)C=C1F
0, 3, 22, 25, 62

C[C@@H](C(=O)S)[C@H](C)[SiH3] < COC(=S)CC(C)[SiH3] < CO[C@H]1S[C@H]1[C@@H](C)[SiH3] < CO/C(S)=C\C(C)[SiH3] < CO[C@H](S)[C@H]1[SiH2][C@@H]1C
0, 13, 26, 29, 38

C=CC1=C[Si]1(C)C < C=CC(=C)[Si](=C)C < C=[Si](C)C=C=CC < C[Si]1(C)C2=CCC21
0, 11, 18, 33

CO[SiH2]P/C=C\F ≈ CO[SiH2]/C(P)=C/F < CO/[SiH]=C(/P)CF
0, 0, 23

CC/C=C(\Br)C(N)=S < CC/C=C\C(=N)SBr < CCC=C=C(N)SBr
0, 11, 30

CC[C@H]1OCCO[C@@H]1SC < CC[C@H]1S[C@]1(C)OCCO < CC/C=C(/OCCO)SC
0, 3, 10